Computed reactions, easiest found (electronic energies, gas phase; products apart; closed-shell steps only; machine-learned potential)

**[OH+]=C/C=C/c1ccccc1**
1. C=C(O)[CH+]c1ccccc1; Ea = 3.67 ± 0.02 eV, ΔE 0.55 ± 0.02 eV

**CCC1(F)C=C(C)CO1**
1. C/C=C1/C=C(C)CO1.F; Ea = 2.02 ± 0.03 eV, ΔE 0.67 ± 0.03 eV  (loss of hydrogen fluoride)
2. CCc1cc(C)co1.F; Ea = 2.03 ± 0.03 eV, ΔE 0.14 ± 0.03 eV  (loss of hydrogen fluoride)
3. C=C.CC1C=C(F)OC1; Ea = 3.26 ± 0.03 eV, ΔE 1.68 ± 0.03 eV  (loss of ethylene)
4. C/C=C(F)/C=C(/C)CO; Ea = 3.29 ± 0.03 eV, ΔE 0.86 ± 0.03 eV
5. C/C=C(F)\C=C(\C)CO; Ea = 3.33 ± 0.03 eV, ΔE 0.91 ± 0.03 eV
6. CC.Cc1coc(F)c1; Ea = 3.56 ± 0.03 eV, ΔE 0.83 ± 0.03 eV  (loss of ethane)
7. C=C(/C=C(\F)CC)CO; Ea = 4.85 ± 0.03 eV, ΔE 0.87 ± 0.03 eV

**C=C=C(C)C(C)(Br)OC**
1. Br.C#C/C(C)=C(/C)OC; Ea = 1.44 ± 0.03 eV, ΔE 1.01 ± 0.03 eV  (loss of hydrogen bromide)
2. C=C/C(C)=C(/C)Br.C=O; Ea = 2.19 ± 0.03 eV, ΔE 0.06 ± 0.03 eV  (loss of formaldehyde)
3. C=C=C(C)C(C)=O.CBr; Ea = 2.73 ± 0.03 eV, ΔE -0.03 ± 0.03 eV  (loss of bromomethane)
4. C#C/C(C)=C(/C)Br.CO; Ea = 3.22 ± 0.03 eV, ΔE 0.92 ± 0.03 eV  (loss of methanol)
5. C=C=C(C)C(=C)Br.CO; Ea = 3.38 ± 0.03 eV, ΔE 0.92 ± 0.03 eV  (loss of methanol)

**C[Si](C)(C)CP[Si](C)(C)C**
1. CP([Si](C)(C)C)[Si](C)(C)C; Ea = 2.72 ± 0.03 eV, ΔE -0.25 ± 0.03 eV
2. C.C[Si](C)=PC[Si](C)(C)C; Ea = 3.07 ± 0.03 eV, ΔE 1.42 ± 0.03 eV  (loss of methane)
3. C=P[Si](C)(C)C.C[SiH](C)C; Ea = 3.27 ± 0.03 eV, ΔE 1.60 ± 0.03 eV
4. C.C=[Si](C)PC[Si](C)(C)C; Ea = 4.03 ± 0.03 eV, ΔE 2.19 ± 0.03 eV  (loss of methane)

**C=C(ONC)C(N)O**
1. C=N.CC(=O)C(N)O; Ea = 1.07 ± 0.03 eV, ΔE -1.47 ± 0.02 eV
2. CNCC(=O)C(N)O; Ea = 1.64 ± 0.09 eV, ΔE -2.07 ± 0.02 eV  ([1,3] shift of a group)
3. C=C(C=O)ONC.N; Ea = 1.72 ± 0.02 eV, ΔE 0.36 ± 0.02 eV  (loss of ammonia)
4. C=C(C=N)ONC.O; Ea = 2.44 ± 0.02 eV, ΔE 0.39 ± 0.02 eV  (loss of water)
5. C=CC(N)O.CN=O; Ea = 2.89 ± 0.03 eV, ΔE 0.91 ± 0.02 eV

**CCC[C@@]1(Cl)O[C@@H](C)S1**
1. CC/C=C1\OC(C)S1.Cl; Ea = 1.33 ± 0.03 eV, ΔE 0.78 ± 0.03 eV  (loss of hydrogen chloride)
2. CC=O.CCCC(=S)Cl; Ea = 1.56 ± 0.03 eV, ΔE 0.39 ± 0.03 eV  (retro-[2+2] cycloaddition)
3. CC=S.CCCC(=O)Cl; Ea = 1.77 ± 0.03 eV, ΔE 0.07 ± 0.03 eV  (retro-[2+2] cycloaddition)